Computed activation energies (electronic energies, gas phase; from a machine-learned potential, ±0.03 eV)

reaction, barrier (eV)
NNC(=O)NC(N)=O>>N=C(O)NN.N=C=O  1.69
NNC(=O)NC(N)=O>>NNC(=O)/N=C(\N)O  1.74
NNC(=O)NC(N)=O>>NN/C(O)=N\C(N)=O  1.80
NNC(=O)NC(N)=O>>N=C(O)NC(=O)NN  2.52
NNC(=O)NC(N)=O>>N/N=C(/O)NC(N)=O  2.64
O=C(Nc1ccc(F)cc1)N[N+](=O)[O-]>>O=C(/N=[N+](\[O-])O)Nc1ccc(F)cc1  1.53
O=C(Nc1ccc(F)cc1)N[N+](=O)[O-]>>N=[N+]([O-])OC(=O)Nc1ccc(F)cc1  1.63
O=C(Nc1ccc(F)cc1)N[N+](=O)[O-]>>N=C(Nc1ccc(F)cc1)O[N+](=O)[O-]  2.00
CSNC(=O)Nc1ccccc1>>CS/N=C(/O)Nc1ccccc1  2.01
CSNC(=O)Nc1ccccc1>>CSN.O=C=Nc1ccccc1  2.23
CSNC(=O)Nc1ccccc1>>CSN=C=O.Nc1ccccc1  2.32
CSNC(=O)Nc1ccccc1>>CSNC(=O)/N=C1/C=CC=CC1  3.71
C=CNC(=O)NC(N)=O>>C=CN/C(O)=N\C(N)=O  1.74
C=CNC(=O)NC(N)=O>>C=CNC(=O)N=C=O.N  2.38
C=CNC(=O)NC(N)=O>>C=C/N=C(/O)NC(N)=O  2.41
C=CNC(=O)NC(N)=O>>C=CNC(=O)NC(=N)O  2.52
C=CNC(=O)NC(N)=O>>C=CN.NC(=O)N=C=O  2.54
C=CNC(=O)NC(N)=O>>C=CN=C=O.NC(N)=O  2.67
COC(=O)NC(=O)NCN>>C=N.COC(=O)NC(=N)O  1.85
COC(=O)NC(=O)NCN>>COC(=O)/N=C(/O)NCN  1.95
COC(=O)NC(=O)NCN>>COC(=O)N/C(O)=N/CN  2.39
COC(=O)NC(=O)NCN>>CO/C([O-])=N/C(=O)[NH2+]CN  2.48
COC(=O)NC(=O)NCN>>CO.NCNC(=O)N=C=O  2.73
O=C(O)NC(=O)NF>>N=C(O)NF.O=C=O  0.77
O=C(O)NC(=O)NF>>O=C(O)/N=C(/O)NF  1.83
O=C(O)NC(=O)NF>>O=C(O)N/C(O)=N\F  1.99
O=C(O)NC(=O)NF>>O=C(N=C(O)O)NF  2.18
O=C(O)NC(=O)NF>>NF.O=C=NC(=O)O  2.20
O=C(O)NC(=O)NF>>N=C(NF)OC(=O)O  2.33